Loss of hydrogen, calculated (gas phase, electronic energies; products apart, ions in contact; closed-shell steps only; from a machine-learned potential, ±0.6 kcal/mol)

reaction energy in kcal/mol
C=C1CNC2(C)[BH2-][O+]12>>C=C1C[N+]2=C(C)[BH-]2O1.[H][H]  +13.9
C/C(S)=N/CO>>CC(=S)/N=C/O.[H][H]  +18.9
CCO/C(=C/O)CBr>>CCO/C(C=O)=C\Br.[H][H]  +27.6
COC1C[NH2+]C1=O>>C/[O+]=C1/CNC1=O.[H][H]  +38.6
C[C@H]1ONC(F)=C1[Si@@H](C)N>>Cc1onc(F)c1[SiH](C)N.[H][H]  -2.1
CC(/C=C/P)=C(\N)Cl>>C=C(/C=C/P)C(=N)Cl.[H][H]  +32.3
N#C/C=C\C#CN>>N#CC=C=C=C=N.[H][H]  +46.3
C=NC(C)/N=C/N>>C=N/C(C)=N\[C]N.[H][H]  +55.5
C=C([SiH3])C(Cl)(Cl)CCC>>C=C1[SiH2]C(C)CC1(Cl)Cl.[H][H]  +13.9
N/C(CCl)=C(N)/N=C\F>>N=C(CCl)C(=N)/N=C\F.[H][H]  +27.6